Lowest calculated barriers found (electronic energies, gas phase; products apart; ±3 kJ/mol)

From C=C(S)C(=O)CC(N)=O
→ C=C1SC(N)(O)CC1=O: reaction energy +36 kJ/mol   Ea = 130 kJ/mol
→ C=C1SC(=O)CC1=O.N: reaction energy +42 kJ/mol   Ea = 157 kJ/mol  (loss of ammonia)
→ NC1(O)CC(=O)C(=S)C1: reaction energy +47 kJ/mol   Ea = 174 kJ/mol
→ NC(=O)CC1(O)CC1=S: reaction energy +124 kJ/mol   Ea = 176 kJ/mol
→ C=C(O)C(=C)S.N=C=O: reaction energy +116 kJ/mol   Ea = 191 kJ/mol  (loss of isocyanic acid)
→ C=C(S)C(=O)CC(=N)O: reaction energy +54 kJ/mol   Ea = 207 kJ/mol  ([1,3] hydrogen shift)
→ CC(=S)C(=O)CC(N)=O: reaction energy -4 kJ/mol   Ea = 252 kJ/mol  ([1,3] hydrogen shift)
→ C=C(N)OCC(S)=C=O: reaction energy +167 kJ/mol   Ea = 255 kJ/mol  ([3,3] sigmatropic shift)
→ C=C(S)/C(O)=C/C(N)=O: reaction energy -5 kJ/mol   Ea = 278 kJ/mol  ([1,3] hydrogen shift)

---

From C=C/C(F)=C1\BN=CNN1
→ FC1=CC[BH-]2N=CN[NH+]=C21: reaction energy +3 kJ/mol   Ea = 65 kJ/mol  (ring closure (ring of 5))
→ C=CC(F)c1[bH-]ncn[nH+]1: reaction energy -64 kJ/mol   Ea = 298 kJ/mol  ([1,4] hydrogen shift)
→ C=C/C(F)=C1\[BH-]=NC[NH+]=N1: reaction energy +109 kJ/mol   Ea = 309 kJ/mol  (hydrogen shift)